Isomers by computed energy, kJ/mol (gas phase, electronic energies; best shapes found)

C=CC1=NC(=C=C=O)CO1  0
N#CC1COCC1=C=C=O  21 ± 3
C=C/C=N\C(=C=C=O)C=O  80 ± 3
O=C=C=C1COCC=C=N1  212 ± 3
C=C=C=NC(=C=C=O)CO  221 ± 3

C=C(NO)O[SiH2]C  0
C[SiH2]/C(CO)=N\O  69 ± 2
C[SiH2]/C(CO)=N/O  72 ± 2
CO/C(=N/O)[SiH2]C  89 ± 2
C[SiH2]C1(NO)CO1  173 ± 2
C/[SiH]=C(\CO)NO  209 ± 2

C=[N+]([BH2-]O)/C=C/CP  0
BN(/C=C/CP)CO  1 ± 2
BN(CO)CC1CP1  4 ± 2

C=C1OCN=C1CF  0
C=C/C(CF)=N\C=O  20 ± 2
C#C/C(CF)=N\CO  146 ± 2
C=C=C(CF)N1CO1  336 ± 2

C/C=C/C(N)=C(/C)Cl  0
C=C(Cl)/C(N)=C\CC  26 ± 2
CC[C@@H]1C(=N)[C@@]1(C)Cl  96 ± 2

O=C1[C@@H](F)C#CC[Si@@]12CO2  0
O=C=C(F)C#CC[SiH]1CO1  25 ± 3
C=C=C=C(F)C(=O)[SiH]1CO1  31 ± 3

C=C=C([SiH3])/C=C/F  0
C#C[C@@]1([SiH3])C[C@@H]1F  51 ± 2
C#CC(F)([SiH3])C=C  53 ± 2
C=C1[SiH2][C@@]12C[C@@H]2F  83 ± 2
C#CC(=[SiH2])CCF  84 ± 2
FC1CC=C=C1[SiH3]  136 ± 9

NC(=O)OC(/C=C\[SiH3])C(Br)Br  0
N=C(O)/C(=C/[SiH3])C(O)C(Br)Br  68 ± 3
N[C@@]1(O)O[C@@H](C(Br)Br)/C1=C\[SiH3]  121 ± 3

CCC(S)/N=C(\N)C1=NCC1  0
CCC([S-])NC(=[NH2+])C1=NCC1  58 ± 3
CCC(S)N/C(N)=C1\CC=N1  62 ± 3

CC1COC(=O)N1  0
C/C=C\OC(N)=O  40 ± 2
CC(C=O)NC=O  57 ± 2
CC(CO)N=C=O  61 ± 2
CC1COC(O)=N1  65 ± 2
C/C=N\C(=O)OC  88 ± 2
C=CCOC(=N)O  128 ± 2